Calculated relative energies of isomers, kcal/mol (electronic energies, gas phase; best shapes found; ±0.6 kcal/mol)

C=C(C=C=O)C1CN(O)S1 < CC(=C=C=O)C1CN(O)S1 < C=C(C#CO)C(S)CN=O < C=C(C#CO)C1CN(O)S1
0, 12, 28, 31

---

CC[SiH](C)C=O < C[Si@@H]1CC[C@@H]1O < CC/[Si](C)=C/O < [CH]O[SiH](C)CC
0, 7, 27, 28